Isomers by computed energy, kcal/mol (gas phase, electronic energies; best shapes found; ±0.6 kcal/mol)

isomer,energy
C1=[O+]C[SiH2]C2=C1[SiH-]O2,0.0
O=C1[SiH2]COC2=C1[SiH2]2,4.1
C[Si@H]1C(=O)[C@]12[SiH2]C2=O,13.4
OC1=C2[SiH]=C2OC[SiH2]1,28.1
OC1=[SiH]COC2=C1[SiH2]2,32.7
O=C1[Si@H]2CO[C@H]3[SiH2][C@]132,37.1

---

isomer,energy
C=C1CCCN1C=N,0.0
C=CN(C=N)C(=C)C,17.0
C[C-]1CCC=[N+]1C=N,40.6

---

isomer,energy
CNSN1CC(C)SN1,0.0
CNSN(N)CC(C)=S,4.4
CNSN(N)/C=C(\C)S,7.0

---

isomer,energy
O=C(O)C1C=CCN1,0.0
C=CC(N=C)C(=O)O,18.1
OC(O)=C1C=CCN1,20.5
OC1(O)C2C=CCN21,34.0

---

isomer,energy
CC/C(C=S)=C(\C)O,0.0
CC/C(=C/S)C(C)=O,1.3
C=C(O)/C(=C\S)CC,15.2
CCC1(CS)CC1=O,29.0

---

isomer,energy
C=C1C(N=C=O)=NC12CC2,0.0
C#CC1(/N=C/N=C=O)CC1,7.6
C=C=C(N=C=O)N=C1CC1,24.4